Loss of hydrogen cyanide, calculated barrier (gas phase, electronic energies; relative to separate molecules; closed-shell steps only; from a machine-learned potential)

barrier in kcal/mol
C=CC(C#CO)N=C>>C#N.C=CC=C=CO  37.2 ± 0.6
N=C[N+](=O)[O-].S>>C#N.O=NO.S  33.3 ± 0.4
C=C(OC)C(C)(Cl)C=N>>C#N.C=C(OC)C(C)Cl  96.0 ± 0.7
COc1ccc(C=N)cc1>>C#N.COc1ccccc1  105.2 ± 0.7
CS(=O)C=N.O=[O+][O-]>>C#N.C[S+]=O.[O-]OO  20.8 ± 2.2
N=CC(=O)O>>C#N.O=CO  104.1 ± 2.0
N=COc1ccccc1>>C#N.O=C1C=CC=CC1  48.3 ± 0.6
CC(=O)OC=N>>C#N.CC(=O)O  27.0 ± 0.4
C=C(OC)C(C)(Cl)C=N>>C#N.CO/C(C)=C(\C)Cl  42.7 ± 0.6
N=Cc1ccc(N)cc1>>C#N.Nc1ccccc1  104.5 ± 0.7
N#CC=N>>C#N.[C-]#[NH+]  91.7 ± 0.3
N=COC(F)(F)F>>C#N.OC(F)(F)F  55.5 ± 0.5